[1,3] shift of a group, calculated (gas phase, no zero-point energy; closed-shell steps only; from a machine-learned potential)

(barrier, reaction energy; kcal/mol)
C/N=C1\ON=CCC1Cl>>CN1N=CCC(Cl)C1=O  39.9 ± 2.1  -34.3 ± 0.6
FC1=N[C@H]2C[C@@H]1S2>>FC1=CCC2SN12  29.0 ± 2.1  +1.3 ± 0.5
CC(C)(Cl)CBr>>C[C-](C)C[Br+]Cl  82.2 ± 2.1  +73.9 ± 2.0
CNOC(N)=S>>CNSC(N)=O  43.3 ± 2.1  -35.4 ± 0.4
CC1(N=C=O)CN1>>CC1=NC(=O)NC1  37.2 ± 0.5  -30.3 ± 0.5
C/C(F)=C(/NO)C(O)=S>>CC(O)(F)C(=N)C(O)=S  46.8 ± 0.6  -46.0 ± 0.6
CC(=C=O)C(F)CN>>C/C(=C\CN)C(=O)F  43.7 ± 0.6  -19.1 ± 0.6
N=C(O)C#CCO>>C=C=C(O)C(=N)O  70.4 ± 0.5  -6.3 ± 0.5
CC1=C2OCC1(C)CO2>>C[C@]12COC(=O)[C@@]1(C)C2  17.4 ± 2.0  -102.4 ± 2.0
O=C=C(CO)[SiH2]O>>C=C([SiH2]O)C(=O)O  51.4 ± 0.5  -19.1 ± 0.5